Computed reactions, easiest found (electronic energies, gas phase; reactants and products apart; closed-shell steps only)

From C/C=C(/C)N(N)C(=S)CC
  CCC1=[N+]([NH-])C(C)(CC)S1   ΔE = 22 ± 1 kcal/mol   barrier 64 ± 1 kcal/mol
  CC[C@]1([S-])[C@H](C)C(C)=[N+]1N   ΔE = 26 ± 1 kcal/mol   barrier 64 ± 1 kcal/mol  (ring closure (ring of 4))

From C=C1CCNCC1(C)CC
  C=C.CC1=C(C)CNCC1   ΔE = 25 ± 1 kcal/mol   barrier 64 ± 1 kcal/mol  (loss of ethylene)
  C=C(CC=N)C(C)(C)CC   ΔE = 11 ± 1 kcal/mol   barrier 94 ± 2 kcal/mol

From [SiH3]CN1CC[C@H]2C[C@@H]1CS2
  [SiH3]CNCCC1CC=CS1   ΔE = 15 ± 1 kcal/mol   barrier 68 ± 1 kcal/mol
  [SiH3]C[NH+]1CCC2[CH-]C1CS2   ΔE = 63 ± 1 kcal/mol   barrier 69 ± 1 kcal/mol  (hydrogen shift)
  [SiH3]CN1CC=CCC1CS   ΔE = 18 ± 1 kcal/mol   barrier 73 ± 1 kcal/mol
  [SiH3]CN1CCC=CC1CS   ΔE = 18 ± 1 kcal/mol   barrier 78 ± 2 kcal/mol
  CSC1C=CN(C[SiH3])CC1   ΔE = 14 ± 1 kcal/mol   barrier 82 ± 1 kcal/mol

From CC(=S)P(O)CN
  C/C(S)=P/O.C=N   ΔE = 26 ± 1 kcal/mol   barrier 30 ± 1 kcal/mol
  C=C(S)P(O)CN   ΔE = 5 ± 1 kcal/mol   barrier 64 ± 1 kcal/mol  ([1,3] hydrogen shift)
  CC=S.[O-]P1C[NH2+]1   ΔE = 29 ± 1 kcal/mol   barrier 71 ± 1 kcal/mol
  C/C=[S+]/P([O-])CN   ΔE = 17 ± 1 kcal/mol   barrier 74 ± 1 kcal/mol

From OC/C(Br)=C(\F)Cl
  Br.O=C/C=C(\F)Cl   ΔE = 3 ± 1 kcal/mol   barrier 73 ± 1 kcal/mol  (loss of hydrogen bromide)
  O/C=C(\Br)C(F)Cl   ΔE = -10 ± 1 kcal/mol   barrier 75 ± 1 kcal/mol  ([1,3] hydrogen shift)
  F[C@H](Cl)[C@]1(Br)CO1   ΔE = 8 ± 1 kcal/mol   barrier 81 ± 1 kcal/mol
  C=O.F/C(Cl)=C/Br   ΔE = 21 ± 1 kcal/mol   barrier 89 ± 1 kcal/mol  (loss of formaldehyde)
  O=C/C(Br)=C(\F)Cl.[H][H]   ΔE = 25 ± 1 kcal/mol   barrier 98 ± 1 kcal/mol  (loss of hydrogen)

From C[C@]12C[C@H]1N[C@@H](O)C2=O
  C[C@]1(C(=O)C=O)C[C@H]1N   ΔE = 8 ± 1 kcal/mol   barrier 42 ± 1 kcal/mol
  C[C@]12C[C@H]1N=CC2=O.O   ΔE = 8 ± 1 kcal/mol   barrier 53 ± 1 kcal/mol  (loss of water)
  C[C@]12C[C@H]1N[C@H]1O[C@]12O   ΔE = 21 ± 1 kcal/mol   barrier 55 ± 1 kcal/mol
  CC1=C(O)C(O)N=CC1   ΔE = -8 ± 1 kcal/mol   barrier 76 ± 1 kcal/mol
  C[C@]1(C=O)C[C@H]1NC=O   ΔE = -7 ± 1 kcal/mol   barrier 78 ± 2 kcal/mol

From N/C(O)=C\NO
  N=CC(=N)O.O   ΔE = -38 ± 1 kcal/mol   barrier 19 ± 1 kcal/mol  (loss of water)

From C=C/C(C)=C(\N)N(C)C
  C/C=C(/C)C(=N)N(C)C   ΔE = -12 ± 1 kcal/mol   barrier 28 ± 1 kcal/mol  ([1,5] hydrogen shift)
  C/C=C(\C)C(=N)N(C)C   ΔE = -10 ± 1 kcal/mol   barrier 66 ± 1 kcal/mol  ([1,5] hydrogen shift)

From C=C1CCN1CCl
  C=NCCC(=C)Cl   ΔE = -2 ± 1 kcal/mol   barrier 56 ± 1 kcal/mol
  C=C=C.C=NCCl   ΔE = 33 ± 1 kcal/mol   barrier 82 ± 2 kcal/mol  (retro-[2+2] cycloaddition)
  C=C1CC[NH+]1[CH-]Cl   ΔE = 62 ± 1 kcal/mol   barrier 85 ± 1 kcal/mol  ([1,2] hydrogen shift)

From CC(/N=C(/N)F)SCBr
  CC(N=C=N)SCBr.F   ΔE = 19 ± 1 kcal/mol   barrier 43 ± 1 kcal/mol  (loss of hydrogen fluoride)
  C/C=N/C(N)(F)Br.C=S   ΔE = 37 ± 1 kcal/mol   barrier 45 ± 1 kcal/mol
  C/C=N/C(N)F.S=CBr   ΔE = 30 ± 1 kcal/mol   barrier 51 ± 1 kcal/mol
  CC(NC(=N)F)SCBr   ΔE = 0 ± 1 kcal/mol   barrier 52 ± 1 kcal/mol  ([1,3] hydrogen shift)

From N=C(O)/C=C(Cl)\C(P)=N\O
  NC(=O)/C=C(Cl)\C(P)=N\O   ΔE = -11 ± 1 kcal/mol   barrier 34 ± 1 kcal/mol  ([1,3] hydrogen shift)
  ON=C=C(Cl)/C=C(/O)NP   ΔE = 26 ± 1 kcal/mol   barrier 42 ± 1 kcal/mol  ([1,5] shift of a group)
  N=C1C=C(Cl)C(P)(NO)O1   ΔE = 1 ± 1 kcal/mol   barrier 45 ± 1 kcal/mol
  N#C/C=C(Cl)\C(P)=N\O.O   ΔE = 9 ± 1 kcal/mol   barrier 64 ± 1 kcal/mol  (loss of water)

From C/C=C1\OS1.CCB1CO1
  C/C=C1\OB(CC)OCS1   ΔE = -117 ± 1 kcal/mol   barrier 15 ± 1 kcal/mol
  C/C=C1\OSB1CC.C=O   ΔE = -25 ± 1 kcal/mol   barrier 26 ± 1 kcal/mol
  C/C=C1/COB(CC)SO1   ΔE = -86 ± 1 kcal/mol   barrier 28 ± 1 kcal/mol